Calculated relative energies of isomers, kcal/mol (gas phase, no zero-point energy; best shapes found)

isomer,energy
C[C@@]1(O)OCS[C@H]1O,0.0
CC(=O)C(O)SCO,4.5 ± 0.6
CC(O)(C=O)OCS,11.3 ± 0.6
CC(O)(C=[OH+])OC[S-],69.4 ± 2.1

isomer,energy
N#CC1CCSCC1=O,0.0
N#CC1CCC(=O)CS1,1.9 ± 0.6
N#CC1CC=C(O)CS1,9.5 ± 0.6
N=C1[C@@H]2C[C@H]1SCC2=O,23.4 ± 0.6
N=C1[C@@H]2C[C@H]1SC=C2O,34.0 ± 0.6
C=CSCC(=O)C=C=N,38.4 ± 0.6
[NH2+]=C1[C@@H]2C[C@H]1SC=C2[O-],61.2 ± 0.7
N=C1C2=C(O)CSC1C2,63.5 ± 0.6

isomer,energy
N#CC([O-])c1ccccc1,0.0
N#C[CH-]Oc1ccccc1,19.5 ± 0.7
N#CCOc1[c-]cccc1,34.2 ± 0.7
C#C[N-]C1C=CC=CC1=O,59.1 ± 0.7
N#C[C@@H]1OC2=C[CH-]C=C[C@H]21,59.3 ± 0.7

isomer,energy
S=C1C[C@@H]2CC[C@]2(Cl)N1,0.0
SC1=N[C@@]2(Cl)CC[C@H]2C1,10.1 ± 0.6
SC1=CCCCC(Cl)=N1,12.0 ± 0.6
C[C@@H]1CC[C@]1(Cl)N=C=S,12.7 ± 0.6
SC1C=CCCC(Cl)=N1,17.1 ± 0.6